Isomers, calculated energies in kcal/mol (gas phase, electronic energies; best shapes found; machine-learned potential, ±0.6 kcal/mol)

isomer,energy
CCC(=S)C=C(C)C,0.0
CCC1=CC(C)(C)S1,1.8
CC=C=CC(C)(C)S,17.2

---

isomer,energy
O=CC(O)C(=O)NO,0.0
O=C(CO)C(=O)NO,0.8
O=C(NO)/C(O)=C\O,2.7
O=C([NH2+]O)/C(O)=C\[O-],21.2
O=C1[C@H](O)[C@]1(O)NO,53.9

---

isomer,energy
NC/C=C/CC(F)F,0.0
N[C@H]1C[C@@H]1CC(F)F,4.8
FC(F)CCC1CN1,9.8
[NH3+]C/[C-]=C/CC(F)F,69.3

---

isomer,energy
O[C@H]1B2CCC[C@H]1[C@@H]1C[C@H]21,0.0
C=C=CB1CCCCC1O,3.5
C=C=CB1OC1CCCC,5.0
C=C=CB(C=O)CCCC,20.3
C=C=CBCCC/C=C/O,29.0